Computed reactions, easiest found (electronic energies, gas phase; reactants and products apart; closed-shell steps only)

**N=C1CC=NC1.O=C1NCCO1**

| product | barrier (kcal/mol) | reaction energy (kcal/mol) | kind |
|---|---|---|---|
| NC1(OC2=NCCO2)CC=NC1 | 16.0 ± 0.8 | -1.3 ± 0.8 | addition |

**C=C/C(C)=N/CN=O**

| product | barrier (kcal/mol) | reaction energy (kcal/mol) | kind |
|---|---|---|---|
| C=CC(C)(N=C)N=O | 24.5 ± 2.1 | 6.7 ± 0.6 | [1,3] shift of a group |
| C=C/C(C)=N/C=[NH+]\[O-] | 40.7 ± 0.6 | -10.4 ± 0.6 | [1,2] hydrogen shift |
| C=C/C(C)=N/C=N/O | 56.6 ± 0.6 | -18.3 ± 0.6 | [1,3] hydrogen shift |
| C=C=C(C)NCN=O | 68.8 ± 0.6 | 17.3 ± 0.6 | [1,3] hydrogen shift |
| C/C=C(C)\N=C\N=O | 71.2 ± 0.6 | 0.2 ± 0.6 | [1,5] hydrogen shift |

**CONC(O)S.C[C@H]1[SiH2][C@@H]1C**

| product | barrier (kcal/mol) | reaction energy (kcal/mol) | kind |
|---|---|---|---|
| CC(C)[C@@H](C)[SiH2]ON[C@H](O)S | 49.9 ± 0.9 | -70.5 ± 0.8 |  |

**CC1=NN=C(O)C(C)(C)O1**

| product | barrier (kcal/mol) | reaction energy (kcal/mol) | kind |
|---|---|---|---|
| CC1=NNC(=O)C(C)(C)O1 | 35.2 ± 0.7 | -14.3 ± 0.7 | [1,3] hydrogen shift |
| C[C@H]1N=N[C@]2(O)C[C@]2(C)O1 | 73.0 ± 0.8 | 40.5 ± 0.7 |  |
| C/C(=N/N=C=O)OC(C)C | 92.3 ± 0.7 | 11.0 ± 0.7 |  |

**CPOC(=O)Cl.C[SiH2]C(O)O**

| product | barrier (kcal/mol) | reaction energy (kcal/mol) | kind |
|---|---|---|---|
| CPO[SiH](C)C(O)O.O=CCl | 36.9 ± 0.8 | -28.5 ± 0.8 |  |
| CPOC=O.C[SiH](Cl)C(O)O | 42.5 ± 0.8 | -37.6 ± 0.8 |  |
| CPO.C[SiH](C(=O)Cl)C(O)O | 66.0 ± 0.8 | -5.5 ± 0.8 |  |

**CC(=O)N1C(=[NH2+])[C@H](C)[C@@H]1[S-]**

| product | barrier (kcal/mol) | reaction energy (kcal/mol) | kind |
|---|---|---|---|
| CC(=O)/N=C(\N)C(C)C=S | 0.5 ± 0.7 | -21.9 ± 0.7 | ring opening |